Calculated reactions (gas phase, no zero-point energy; machine-learned potential, ±0.6 kcal/mol)

C[C@:1]1(N=C=O)[C@@H:2]2[O:3][C@H:4]12>>C/[C:1](N=C=O)=[CH:2]/[CH:4]=[O:3]
broken C1-C4, C2-O3
Ea = 24.0 kcal/mol, ΔE = -61.0 kcal/mol

C[C@:1]1(N=C=O)[C@@H:2]2O[C@H:3]12>>C/[C:1](N=C=O)=[CH:2]\O[CH:3]
broken C1-C3, C2-C3
Ea = 34.6 kcal/mol, ΔE = 14.3 kcal/mol